Easiest reactions found, calculated (gas phase, no zero-point energy; products apart; closed-shell steps only; ±0.8 kcal/mol)

CC/C=C(\N)SC=S

| product | barrier (kcal/mol) | reaction energy (kcal/mol) |
|---|---|---|
| CCC=C=N.S=CS | 60.1 | 29.2 |
| C.C=CC(=N)SC=S | 70.1 | 16.7 |

CC(=O)OCOC(=O)CON=O

| product | barrier (kcal/mol) | reaction energy (kcal/mol) |
|---|---|---|
| CC(=O)OCOC(=O)C=O.N=O | 42.5 | 17.5 |
| CC=O.O=COC(=O)CON=O | 72.2 | 26.1 |
| C=C=O.O=NOCC(=O)OCO | 73.4 | 34.5 |
| CC(=O)OCO/C(O)=C\ON=O | 75.2 | 24.1 |
| CC(=O)OCO.O=C=CON=O | 77.7 | 44.1 |